Computed reactant, transition state and product (electronic energies, gas phase; from a machine-learned potential, ±0.6 kcal/mol)

CC(C)C(C)(O)C#CF → C#CF.CC(=O)C(C)C

Start (Å)
C -1.479 -0.786 1.057
C -0.736 -0.407 -0.219
C -1.639 0.424 -1.125
C 0.585 0.322 0.098
C 1.360 0.689 -1.167
O 0.231 1.509 0.808
C 1.444 -0.531 0.946
C 2.183 -1.186 1.627
F 2.955 -1.894 2.364
H -0.872 -1.420 1.701
H -2.392 -1.327 0.808
H -1.751 0.108 1.615
H -0.452 -1.322 -0.745
H -1.193 0.608 -2.101
H -2.578 -0.103 -1.286
H -1.862 1.384 -0.661
H 0.801 1.422 -1.741
H 2.325 1.117 -0.899
H 1.538 -0.195 -1.780
H 1.041 1.911 1.130

Saddle point (Å), 71.8 kcal/mol above the start
C -1.443 -0.736 1.008
C -0.866 -0.275 -0.325
C -1.886 0.578 -1.101
C 0.351 0.563 -0.137
C 1.415 0.522 -1.170
O 0.242 1.556 0.681
C 2.031 -0.071 1.444
C 2.432 -1.179 1.807
F 2.917 -2.306 2.222
H -0.701 -1.288 1.579
H -2.307 -1.374 0.825
H -1.762 0.121 1.597
H -0.584 -1.133 -0.935
H -1.503 0.895 -2.070
H -2.783 -0.014 -1.264
H -2.152 1.461 -0.523
H 0.938 0.899 -2.085
H 2.257 1.151 -0.906
H 1.743 -0.495 -1.349
H 1.168 1.451 1.131

Product (Å), 7.0 kcal/mol from the start
C -1.760 -0.614 0.856
C -1.150 -0.185 -0.468
C -2.127 0.672 -1.279
C 0.117 0.623 -0.257
C 1.169 0.527 -1.330
O 0.273 1.315 0.727
C 2.723 -0.224 2.070
C 3.449 -1.137 2.342
F 4.226 -2.109 2.640
H -1.070 -1.231 1.428
H -2.672 -1.185 0.684
H -2.003 0.259 1.458
H -0.884 -1.064 -1.062
H -1.697 0.999 -2.226
H -3.031 0.106 -1.497
H -2.406 1.557 -0.706
H 0.718 0.540 -2.321
H 1.891 1.331 -1.228
H 1.682 -0.430 -1.218
H 2.063 0.573 1.818

Bond lengths, start to saddle to product (Å; atoms in order): C4–C7 1.48, 2.39, 3.60; O6–H20 0.96, 1.03, 2.22; C7–H20 2.48, 1.78, 1.06


CC1=C(Br)N(C)[C@H]2C[Si@@H]12 → C=C/[SiH]=C(C)\C(Br)=N\C

Start (Å)
C 0.763 -1.322 2.316
C 0.280 -0.487 1.166
C 0.789 -0.527 -0.089
Br 2.230 -1.685 -0.535
N 0.245 0.190 -1.147
C 1.158 0.934 -2.004
C -0.926 0.940 -0.745
C -2.175 0.115 -0.349
Si -1.158 0.641 1.093
H 1.843 -1.454 2.287
H 0.503 -0.854 3.265
H 0.307 -2.314 2.305
H 1.586 1.797 -1.482
H 1.963 0.285 -2.334
H 0.608 1.279 -2.876
H -1.098 1.813 -1.356
H -3.085 0.659 -0.570
H -2.199 -0.922 -0.666
H -1.625 1.437 2.238

Saddle point (Å), 51.1 kcal/mol above the start
C 0.706 -1.321 2.312
C 0.220 -0.474 1.170
C 0.882 -0.371 -0.075
Br 2.730 -0.976 -0.096
N 0.392 0.136 -1.172
C 1.229 0.635 -2.244
C -1.296 1.106 -0.582
C -2.426 0.269 -0.589
Si -1.107 0.682 1.140
H 1.749 -1.114 2.550
H 0.115 -1.129 3.206
H 0.626 -2.387 2.088
H 1.878 1.452 -1.916
H 1.859 -0.162 -2.640
H 0.581 0.992 -3.041
H -1.336 2.050 -1.109
H -3.299 0.492 -1.190
H -2.343 -0.763 -0.266
H -1.744 1.314 2.299

Product (Å), 8.3 kcal/mol from the start
C 1.036 -0.850 2.352
C 0.461 -0.360 1.047
C 1.303 -0.171 -0.126
Br 3.145 -0.854 0.074
N 0.940 0.363 -1.205
C 1.807 0.481 -2.354
C -2.210 0.516 -0.517
C -3.536 0.695 -0.412
Si -1.232 -0.026 0.926
H 1.818 -0.185 2.717
H 0.258 -0.906 3.113
H 1.475 -1.841 2.246
H 2.624 1.174 -2.146
H 2.245 -0.481 -2.621
H 1.230 0.861 -3.193
H -1.708 0.692 -1.459
H -4.135 1.009 -1.257
H -4.060 0.533 0.521
H -2.048 -0.218 2.137

Bond lengths, start to saddle to product (Å; atoms in order): N5–C7 1.45, 2.03, 3.23; C8–Si9 1.84, 2.21, 2.76


O=C1C=C[C@H]2CCO[C@@H]12 → O=CCC1C=CC(=O)C1

Start (Å)
O 2.143 0.285 -2.196
C 1.543 0.385 -1.154
C 1.574 1.515 -0.202
C 0.831 1.230 0.874
C 0.164 -0.117 0.805
C -1.374 -0.070 0.721
C -1.655 -0.970 -0.475
O -0.575 -0.733 -1.368
C 0.595 -0.669 -0.568
H 2.126 2.422 -0.391
H 0.694 1.890 1.721
H 0.492 -0.757 1.624
H -1.709 0.944 0.508
H -1.860 -0.413 1.632
H -2.576 -0.737 -1.002
H -1.670 -2.024 -0.176
H 1.084 -1.644 -0.515

Saddle point (Å), 77.5 kcal/mol above the start
O 2.667 -0.513 -1.790
C 1.891 -0.136 -0.921
C 1.699 1.251 -0.421
C 0.773 1.251 0.543
C 0.247 -0.137 0.845
C -1.289 -0.253 0.821
C -1.856 -0.335 -0.593
O -1.398 0.636 -1.439
C 0.973 -0.963 -0.158
H 2.236 2.097 -0.816
H 0.413 2.121 1.076
H 0.567 -0.420 1.857
H -1.706 0.608 1.345
H -1.601 -1.149 1.360
H -2.946 -0.159 -0.551
H -1.723 -1.334 -1.027
H 0.880 -2.029 -0.292

Product (Å), -2.2 kcal/mol from the start
O 2.231 -0.929 -2.043
C 1.595 -0.435 -1.141
C 1.594 0.982 -0.722
C 0.790 1.144 0.334
C 0.149 -0.139 0.803
C -1.376 -0.023 0.954
C -2.056 0.404 -0.320
O -2.568 1.488 -0.466
C 0.635 -1.181 -0.217
H 2.180 1.739 -1.220
H 0.601 2.084 0.836
H 0.541 -0.375 1.796
H -1.627 0.709 1.720
H -1.770 -0.997 1.254
H -2.066 -0.326 -1.149
H -0.175 -1.594 -0.818
H 1.152 -2.020 0.241

Bond lengths, start to saddle to product (Å; atoms in order): C7–H16 1.10, 1.10, 2.79; O8–C9 1.42, 3.13, 4.18; C9–H16 2.67, 2.86, 1.09